Calculated reaction energies (electronic energies, gas phase; products apart; closed-shell steps only; ±0.8 kcal/mol)

# C#CONCO
- C=C=O.N=CO: ΔE = -67.6 kcal/mol
- O=C=CNCO: ΔE = -63.5 kcal/mol
- C#CON.C=O: ΔE = 21.2 kcal/mol
- C#COCNO: ΔE = -1.6 kcal/mol


# CCCC1=C(O)C(C)NC=C1
- CCC[C@H]1C=CN[C@H](C)C1=O: ΔE = -4.6 kcal/mol
- CCCC1=CC(C)NC=C1O: ΔE = 5.8 kcal/mol
- C=C1C=CNC(C)C1=O.CC: ΔE = 10.6 kcal/mol
- CCCC1=CCNC(C)C1=O: ΔE = -5.8 kcal/mol
- C=C/C(O)=C(\CC=N)CCC: ΔE = 18.4 kcal/mol
- CCCC(=C=O)/C=C\NCC: ΔE = 18.5 kcal/mol